Lowest calculated barriers found (electronic energies, gas phase; relative to separate molecules; ±2 kcal/mol)

**BrCC1BSO1.COC12ON1P2**

| product | barrier (kcal/mol) | reaction energy (kcal/mol) | kind |
|---|---|---|---|
| COC1(O[BH-]2SOC2CBr)[N+]#[PH]1 | 4.0 | -36.0 |  |